Computed activation energies (gas phase, electronic energies; relative to separate molecules)

N=C1C(=S)N[P:1]2N[CH:2]12 → N=c1c(=S)[nH][p:1][nH+][cH-:2]1 (ring opening): broken P1–C2; activation energy 150 ± 9 kJ/mol

N=C1C(=[S:1])[NH:2]P2NC12 → N=C1C([SH:1])=[N:2]P2NC12 ([1,3] hydrogen shift): broken N2–H3; formed S1–H3; activation energy 167 ± 2 kJ/mol

N=C1C(=S)[NH:1][P:2]2C1[NH:3]2 → N=C1C(=S)[N:1]=[P:2]C1[NH2:3] (rearrangement): broken N1–H4, P2–N3; formed N3–H4; activation energy 235 ± 2 kJ/mol

N=C1C(=S)[NH:1][P:2]2C1[NH:3]2 → N=C(C(=S)[NH2:1])C1[P:2]=[N:3]1 (rearrangement): broken N1–P2, N3–H4; formed N1–H4; activation energy 243 ± 2 kJ/mol

N=[C:1]1C(=[S:2])NP2[NH:3][CH:4]21 → N=[C:1]=C(NP1=[N:3][CH:4]=1)[SH:2] (rearrangement): broken C1–C4, N3–H5; formed S2–H5; activation energy 277 ± 2 kJ/mol

S=C1NP2C([C:2]1=[NH:1])[NH:3]2 → S=C1NP2[C@H]3[C@:2]1([NH2:1])[N:3]32 (rearrangement): broken N3–H4; formed N1–H4, C2–N3; activation energy 331 ± 2 kJ/mol

C/[O+:2]=[C:1](\O)C[CH:3](C)C → C[O+:2]1[CH:1](O)C[C:3]1(C)C (rearrangement): broken C3–H4; formed C1–H4, O2–C3; activation energy 205 ± 1 kJ/mol

C/[O+]=C(/[CH2:1][CH:3](C)C)[OH:2] → C/[O+]=C(/[CH3:1])[O:2][CH:3](C)C (rearrangement): broken C1–C3, O2–H4; formed C1–H4, O2–C3; activation energy 241 ± 1 kJ/mol

CC(C/C(O)=[O+:1]/[CH3:2])[CH3:3] → CC(CC(O)=[OH+:1])[CH2:3][CH3:2] (rearrangement): broken O1–C2, C3–H4; formed O1–H4, C2–C3; activation energy 287 ± 1 kJ/mol

C/[CH:1]=C(\O)[N:2]1C=C[NH:3][CH2:4]1 → C[CH2:1]/C(O)=[N:2]\C=C/[N:3]=[CH2:4] (rearrangement): broken N2–C4, N3–H5; formed C1–H5; activation energy 192 ± 3 kJ/mol

C/C=C(\O)[N:1]1C=[CH:2][NH:3][CH2:4]1 → C/C=C(O)/[N:1]=C/[CH2:2][N:3]=[CH2:4] (rearrangement): broken N1–C4, N3–H5; formed C2–H5; activation energy 276 ± 3 kJ/mol

C/[CH:4]=[CH:5]/SP.CC(C[SH:3])[N:2]=[CH2:1] → C[C@@H]1C[S:3][C@H:5](SP)[C@@H:4](C)[CH2:1][NH:2]1 (two become one): broken S3–H6; formed C1–C4, N2–H6, S3–C5; activation energy 130 ± 3 kJ/mol

C/[CH:2]=[CH:3]/SP.C=NC(C)C[SH:1] → C=N[C@H](C)C[S:1][C@H:2](C)[CH2:3]SP (addition): broken S1–H4; formed S1–C2, H4–C3; activation energy 222 ± 3 kJ/mol

CCN([SH:1])[N:2](CC)CF → CCN([S-:1])[NH+:2](CC)CF ([1,3] hydrogen shift): broken S1–H3; formed N2–H3; activation energy 139 ± 3 kJ/mol

CCN(S)[N:1](CF)[CH2:2][CH3:3] → CCN(S)[NH:1]CF.[CH2:2]=[CH2:3] (loss of ethylene): broken N1–C2, C3–H4; formed N1–H4; activation energy 322 ± 3 kJ/mol

CCCC(PC(=N)[SH:2])=[NH:1] → CCCC(PC(=N)[S-:2])=[NH2+:1] ([1,5] hydrogen shift): broken S2–H3; formed N1–H3; activation energy 41 ± 3 kJ/mol

CCCC(=[NH:1])[PH:2][C:3](S)=[NH:4] → CCCC([NH2:1])=[PH:2].S[C:3]#[N:4] (fragmentation): broken P2–C3, N4–H5; formed N1–H5; activation energy 110 ± 3 kJ/mol

CCCC(=N)PC(=[NH:1])[SH:2] → CCCC(=N)PC([NH2:1])=[S:2] ([1,3] hydrogen shift): broken S2–H3; formed N1–H3; activation energy 132 ± 3 kJ/mol

CCCC(=[NH:1])[PH:2]C(=N)S → CCC/C([NH2:1])=[P:2]\C(=N)S ([1,3] hydrogen shift): broken P2–H3; formed N1–H3; activation energy 174 ± 3 kJ/mol

CCCC(=N)[PH:1][C:2](=N)[SH:3] → CCCC(=N)[P:1]=[C:2]=N.[SH2:3] (loss of hydrogen sulfide): broken P1–H4, C2–S3; formed S3–H4; activation energy 267 ± 3 kJ/mol

CCCC(=N)[PH:1][C:2](=N)[SH:3] → CCCC(=N)[PH2:1].N=[C:2]=[S:3] (fragmentation): broken P1–C2, S3–H4; formed P1–H4; activation energy 286 ± 3 kJ/mol